Easiest reactions found, calculated (electronic energies, gas phase; products apart; closed-shell steps only; from a machine-learned potential, ±3 kJ/mol)

Reactions of CSC=C=CCCl
→ C=[S+][CH-]/C=C/CCl: Ea = 177 kJ/mol, ΔE +67 kJ/mol  ([1,4] hydrogen shift)
→ C#CCCCl.C=S: Ea = 200 kJ/mol, ΔE +118 kJ/mol
→ C=CC#CSC.Cl: Ea = 208 kJ/mol, ΔE +69 kJ/mol  (loss of hydrogen chloride)
→ C=C/C(Cl)=C\SC: Ea = 218 kJ/mol, ΔE -59 kJ/mol  ([1,3] shift of a group)
→ C#C/C=C/Cl.CS: Ea = 269 kJ/mol, ΔE +104 kJ/mol  (loss of methanethiol)
→ C/C(C=S)=C/CCl: Ea = 309 kJ/mol, ΔE -73 kJ/mol  ([1,3] shift of a group)

* * *

Reactions of CC[SiH](N)NN=C1C=C1
→ CC[Si]1(N)CC=C=NN1: Ea = 148 kJ/mol, ΔE -125 kJ/mol
→ C=C[C]/N=N/[SiH](N)CC: Ea = 155 kJ/mol, ΔE -90 kJ/mol
→ CC[Si]1(N)NN1C1=CC1: Ea = 224 kJ/mol, ΔE -6 kJ/mol
→ CC[Si](N)(N)N=C1C=C1: Ea = 270 kJ/mol, ΔE -231 kJ/mol
→ CC[Si@]1(N)NNC2=C[C@@H]21: Ea = 329 kJ/mol, ΔE -13 kJ/mol
→ CC.N/[SiH]=N\N=C1C=C1: Ea = 335 kJ/mol, ΔE +188 kJ/mol  (loss of ethane)
→ CC[Si@]1(N)NNC2=C[C@H]21: Ea = 336 kJ/mol, ΔE -12 kJ/mol

* * *

Reactions of C=C(S)N(C)C(C)S
→ C=C([S-])[NH+](C)C(C)S: Ea = 121 kJ/mol, ΔE +59 kJ/mol  ([1,3] hydrogen shift)
→ C/N=C(\C)S.CC=S: Ea = 141 kJ/mol, ΔE +49 kJ/mol
→ C=C(S)[NH+](C)C(C)[S-]: Ea = 150 kJ/mol, ΔE +110 kJ/mol  ([1,3] hydrogen shift)
→ CC(=S)N(C)C(C)S: Ea = 177 kJ/mol, ΔE -80 kJ/mol  ([1,3] hydrogen shift)

* * *

Reactions of C/C=C1/C=CCCC1=C(C)C
→ C=CC1=C(C(C)C)CCC=C1: Ea = 170 kJ/mol, ΔE +13 kJ/mol  ([1,5] hydrogen shift)
→ CC1C2=C(CCC=C2)C1(C)C: Ea = 212 kJ/mol, ΔE +51 kJ/mol  (ring closure (ring of 4))

* * *

Reactions of C=C(Br)/C(=N\OCO)OC
→ C=C(Br)/C(=N\O)OC.C=O: Ea = 219 kJ/mol, ΔE +77 kJ/mol  (loss of formaldehyde)
→ CO/C(N=O)=C(\Br)CCO: Ea = 251 kJ/mol, ΔE +62 kJ/mol  ([1,5] shift of a group)
→ C=C(Br)C(N=O)OC.C=O: Ea = 270 kJ/mol, ΔE +166 kJ/mol  (loss of formaldehyde)
→ C=O.CC(Br)=C=NOCO: Ea = 281 kJ/mol, ΔE +127 kJ/mol  (loss of formaldehyde)

* * *

Reactions of CC[C@H](P)[C@H]1CS[Si@@H](O)C1
→ C=C(C[Si@H](O)S)[C@@H](P)CC: Ea = 317 kJ/mol, ΔE +52 kJ/mol
→ CC.O[Si@H]1C[C@@H](C=P)CS1: Ea = 375 kJ/mol, ΔE +88 kJ/mol  (loss of ethane)